Isomers by computed energy, kcal/mol (electronic energies, gas phase; best shapes found)

| isomer | energy |
|---|---|
| C=C1C=C(/N=C\N)C1 | 0.0 |
| C=C=CC=C=NCN | 25.2 ± 0.6 |
| C=C1[C@@H]2/C(=N/CN)[C@H]12 | 42.0 ± 0.6 |
| CC1=C2/C(=N/CN)C12 | 61.2 ± 0.6 |
| C=C1C2=C([N-]C[NH3+])C12 | 81.7 ± 0.6 |

---

| isomer | energy |
|---|---|
| CC#CC1N=CCCO1 | 0.0 |
| CC#C/C=N\CCC=O | 1.5 ± 0.6 |
| CC=C=C/N=C\CC=O | 5.8 ± 0.6 |
| C=C/C=N\C(O)C#CC | 12.9 ± 0.6 |

---

| isomer | energy |
|---|---|
| CN1C=CC2(CN2)O[SiH2]1 | 0.0 |
| C#C/C(=C\N)O[SiH2]NC | 14.9 ± 0.6 |
| CN1C=C2[C@@H](N)[C@H]2O[SiH2]1 | 18.9 ± 0.6 |
| CN1C=C=C(CN)O[SiH2]1 | 23.6 ± 0.6 |

---

| isomer | energy |
|---|---|
| CN/C=C(\C=O)C(C)Cl | 0.0 |
| C/N=C/C(=C\O)C(C)Cl | 4.0 ± 0.6 |
| C/C=C(/C=O)C(Cl)NC | 7.0 ± 0.6 |
| CO/C=C(\C=N)C(C)Cl | 18.6 ± 0.6 |

---

| isomer | energy |
|---|---|
| CCCC1PC=C1F | 0.0 |
| CCC[C@@H]1P=C[C@H]1F | 1.2 ± 0.6 |
| CCC/C=C(\F)C=P | 1.4 ± 0.6 |

---

| isomer | energy |
|---|---|
| CC1CC(=C=O)CCN1 | 0.0 |
| C=NC(C)CC(=C)C=O | 12.1 ± 0.6 |
| C/C=C/C(=C=O)CCN | 12.8 ± 0.6 |
| C/C=N/CCC(C)=C=O | 13.9 ± 0.6 |
| C=CNCCC(=C)C=O | 15.5 ± 0.6 |
| C=CCC(=C=O)CCN | 19.5 ± 0.6 |
| CC1CC([C-]=O)=CC[NH2+]1 | 64.9 ± 0.6 |

---

| isomer | energy |
|---|---|
| CB1OC(=O)C=C1O | 0.0 |
| CB1OC(=O)CC1=O | 2.5 ± 0.6 |
| O=C1CBOC(=O)C1 | 3.2 ± 0.6 |
| C=C1OB(C)C(=O)O1 | 10.1 ± 0.6 |
| CB1OC(O)=CC1=O | 16.6 ± 0.6 |

---

| isomer | energy |
|---|---|
| C=N[C@@H]1C=NC(=S)[C@@H]1C | 0.0 |
| C=NC1C=NC(=S)CC1 | 0.7 ± 0.6 |
| C=CC(CN=C=S)N=C | 2.5 ± 0.6 |
| C=CC1C=NC(=S)CN1 | 5.4 ± 0.7 |
| C=N[C@@H]1[C@@H](C)[C@@H]1N=C=S | 8.0 ± 0.6 |
| C=C/C=N\CC(=S)N=C | 19.0 ± 0.6 |
| C=CC(C/N=C/[S-])=[N+]=C | 58.6 ± 2.1 |

---

| isomer | energy |
|---|---|
| C1=C2CCCC2SC1 | 0.0 |
| C1=C[C@@H]2SCC[C@H]2C1 | 8.4 ± 0.6 |
| C=CC1SCCC1=C | 15.3 ± 0.6 |
| C=C1CCSC12CC2 | 21.6 ± 0.6 |
| C=C/C=C(\C)CC=S | 27.5 ± 0.6 |
| C=C(/C=C\C)CC=S | 31.7 ± 0.6 |

---

| isomer | energy |
|---|---|
| CC1(Cl)CCNC1=O | 0.0 |
| C=CC(C)(Cl)C(N)=O | 14.6 ± 0.6 |
| CC1=CCOC1(N)Cl | 24.6 ± 0.6 |
| C=CC(C)(Cl)C(=N)O | 27.6 ± 0.6 |